Calculated reaction path (electronic energies, gas phase; ±0.6 kcal/mol)

N#C[C@]1(Cl)[C@@]2(O)O[C@]12F → N#CC(Cl)([C]O)C(=O)F

10
reactant, positions in Å
N -2.435 -1.329 -1.399
C -1.428 -0.885 -1.048
C -0.155 -0.335 -0.612
Cl 1.179 -0.903 -1.568
C 0.023 -0.241 0.880
O 1.249 -0.298 1.382
O -0.734 0.917 1.044
C -0.234 1.176 -0.275
F 0.959 1.774 -0.251
H 1.323 0.354 2.090

10
transition state, 4.0 kcal/mol above the reactant
N -2.412 -1.294 -1.386
C -1.399 -0.867 -1.033
C -0.117 -0.337 -0.604
Cl 1.209 -0.962 -1.548
C 0.035 -0.335 0.959
O 1.310 -0.215 1.321
O -0.712 1.145 0.886
C -0.113 1.113 -0.260
F 0.988 1.809 -0.445
H 1.342 -0.191 2.282

10
product, -31.6 kcal/mol relative to the reactant
N -2.314 -1.315 -0.770
C -1.342 -0.722 -0.574
C -0.077 -0.041 -0.302
Cl 1.038 -0.302 -1.680
C 0.376 -0.541 1.080
O 1.452 -1.235 0.938
O -1.274 2.076 -0.388
C -0.292 1.466 -0.175
F 0.846 2.034 0.231
H 1.721 -1.555 1.810

Changing bonds at start, saddle and product (Å; atoms numbered as listed): C5–O7 1.39, 1.66, 3.42; C5–C8 1.85, 1.90, 2.46